Calculated barriers (gas phase, electronic energies; machine-learned potential)

{
  "reactant": "S=C1CC(Cl)CC=N1",
  "reactions_kj_mol": [
    {
      "product": "Cl.S=C1C=CCC=N1",
      "barrier": 229,
      "error": 2,
      "type": "loss of hydrogen chloride"
    },
    {
      "product": "SC1=NC=CC(Cl)C1",
      "barrier": 232,
      "error": 2,
      "type": "[1,5] hydrogen shift"
    },
    {
      "product": "Cl.S=C1CC=CC=N1",
      "barrier": 233,
      "error": 2,
      "type": "loss of hydrogen chloride"
    },
    {
      "product": "Cl[C@@H]1CC2=N[C@H](C1)S2",
      "barrier": 248,
      "error": 2,
      "type": "ring closure (ring of 4)"
    },
    {
      "product": "SC1=CC(Cl)CC=N1",
      "barrier": 252,
      "error": 2,
      "type": "[1,3] hydrogen shift"
    },
    {
      "product": "S=C1C[C@@H](Cl)[C@H]2CN12",
      "barrier": 265,
      "error": 9
    },
    {
      "product": "Cl[C@@H]1CCN=C2S[C@H]21",
      "barrier": 292,
      "error": 2
    },
    {
      "product": "C=C(Cl)CCN=C=S",
      "barrier": 301,
      "error": 2
    }
  ]
}